Calculated reaction path (electronic energies, gas phase; ±2 kJ/mol)

C=CC1CSN(O)C1=O → C=CC(CS)C(=O)N=O

Reactant (Å):
C -0.253 -1.485 2.224
C -0.396 -0.450 1.398
C 0.263 -0.374 0.061
C 1.391 0.664 -0.003
S 1.655 0.922 -1.786
N 0.019 0.498 -2.132
O -0.675 1.387 -2.969
C -0.690 0.093 -1.028
O -1.900 0.204 -0.972
H -0.729 -1.498 3.193
H 0.338 -2.346 1.945
H -1.004 0.400 1.684
H 0.662 -1.350 -0.224
H 1.090 1.596 0.477
H 2.315 0.302 0.439
H -1.570 1.346 -2.585

Transition state (Å), 257 kJ/mol above it:
C -0.228 -1.485 2.251
C -0.451 -0.490 1.396
C 0.182 -0.413 0.046
C 1.183 0.753 -0.059
S 1.188 1.115 -1.850
N -0.214 0.253 -2.242
O -0.804 1.163 -3.088
C -0.858 -0.160 -1.055
O -2.043 -0.298 -0.954
H -0.704 -1.506 3.220
H 0.424 -2.310 1.999
H -1.124 0.317 1.655
H 0.698 -1.348 -0.177
H 0.824 1.632 0.471
H 2.185 0.499 0.272
H 0.263 2.184 -2.163

Product (Å), at +89 kJ/mol:
C -0.127 -2.041 1.457
C -0.330 -0.762 1.153
C 0.254 -0.086 -0.060
C 1.090 1.129 0.332
S 1.893 1.946 -1.073
N -1.312 -0.760 -1.907
O -1.570 -0.309 -2.993
C -0.890 0.335 -0.949
O -1.501 1.361 -0.896
H -0.556 -2.479 2.347
H 0.469 -2.683 0.822
H -0.941 -0.135 1.793
H 0.865 -0.803 -0.613
H 0.484 1.851 0.874
H 1.898 0.806 0.986
H 0.792 2.537 -1.551

Bond lengths, start to saddle to product (Å; atoms in order): S5–N6 1.73, 1.69, 4.28; O7–H16 0.98, 1.74, 3.97; S5–H16 3.35, 1.45, 1.34


C[C@@]1(Cl)[C@@H]2C[C@@]21Br → CC1=C(Br)CC1Cl

Reactant (Å):
C 0.639 -1.454 -0.696
C 0.191 -0.593 0.453
Cl 0.284 -1.466 1.987
C 0.469 0.871 0.595
C -0.342 1.385 -0.555
C -0.927 0.391 0.386
Br -2.497 0.511 1.395
H 0.590 -0.898 -1.629
H 1.664 -1.782 -0.537
H -0.002 -2.330 -0.777
H 0.918 1.388 1.424
H -0.101 1.108 -1.575
H -0.720 2.391 -0.435

Transition state (Å), 147 kJ/mol above it:
C 0.557 -1.728 -0.450
C 0.143 -0.358 -0.116
Cl 0.780 -0.849 2.372
C 0.594 0.955 0.077
C -0.577 1.732 -0.447
C -1.031 0.393 0.054
Br -2.436 0.055 1.191
H 0.469 -1.837 -1.536
H 1.577 -1.904 -0.131
H -0.099 -2.440 0.039
H 1.325 1.256 0.815
H -0.631 1.875 -1.519
H -0.888 2.599 0.129

Product (Å), at -107 kJ/mol:
C 0.373 -1.875 -0.113
C -0.024 -0.454 -0.037
Cl 1.964 0.981 1.273
C 0.784 0.820 -0.058
C -0.543 1.610 0.136
C -1.163 0.239 0.081
Br -2.954 -0.287 0.136
H 0.862 -2.095 -1.062
H 1.078 -2.110 0.685
H -0.499 -2.518 -0.012
H 1.320 1.036 -0.978
H -0.804 2.292 -0.672
H -0.611 2.112 1.098

Changing bonds at start, saddle and product (Å; atoms numbered as listed): C2–Cl3 1.77, 2.62, 2.78; C4–C6 1.49, 1.72, 2.04; Cl3–C4 2.73, 2.92, 1.79


CC(C)(C)/C=N/O → CC(C)(C)/C=[NH+]/[O-] ([1,2] hydrogen shift)

Reactant (Å):
C 0.665 -0.364 0.876
N 1.695 -1.013 0.511
O 2.421 -1.460 1.629
C -0.288 0.224 -0.123
C -1.669 -0.387 0.127
C 0.153 -0.055 -1.554
C -0.354 1.735 0.118
H 0.458 -0.225 1.938
H 3.155 -1.925 1.223
H -1.999 -0.209 1.152
H -2.403 0.061 -0.545
H -1.655 -1.463 -0.046
H 0.210 -1.126 -1.744
H -0.563 0.385 -2.248
H 1.136 0.370 -1.750
H -0.656 1.956 1.144
H -1.081 2.189 -0.554
H 0.616 2.199 -0.059

Transition state (Å), 238 kJ/mol above it:
C 0.633 -0.340 0.987
N 1.687 -1.009 0.746
O 2.527 -1.529 1.744
C -0.266 0.212 -0.080
C -1.659 -0.396 0.116
C 0.255 -0.115 -1.474
C -0.345 1.730 0.107
H 0.405 -0.183 2.040
H 2.604 -1.594 0.454
H -2.041 -0.186 1.115
H -2.353 0.030 -0.609
H -1.635 -1.476 -0.022
H 0.317 -1.192 -1.628
H -0.422 0.300 -2.221
H 1.245 0.310 -1.634
H -0.701 1.984 1.106
H -1.039 2.157 -0.617
H 0.631 2.192 -0.037

Product (Å), at +54 kJ/mol:
C 0.617 -0.327 1.095
N 1.711 -1.016 0.938
O 2.475 -1.484 1.841
C -0.221 0.183 -0.040
C -1.625 -0.417 0.091
C 0.356 -0.182 -1.405
C -0.313 1.708 0.077
H 0.337 -0.140 2.123
H 1.998 -1.208 -0.023
H -2.060 -0.182 1.063
H -2.280 -0.009 -0.680
H -1.597 -1.500 -0.016
H 0.410 -1.263 -1.547
H -0.293 0.216 -2.184
H 1.347 0.247 -1.555
H -0.713 2.000 1.049
H -0.974 2.104 -0.695
H 0.669 2.166 -0.039

Bond lengths, start to saddle to product (Å; atoms in order): O3–H9 0.96, 1.29, 1.94; N2–H9 1.86, 1.13, 1.02